Calculated reaction path (gas phase, no zero-point energy; machine-learned potential, ±3 kJ/mol)

CC(=O)[O-].O=C(O)CB(O)O → CC(=O)O.O=C(O)C=[B-](O)O (hydrogen transfer between molecules)

Start (Å)
C 0.24 0.56 1.11
C 0.45 0.57 2.57
O -0.10 1.29 3.38
O 1.36 -0.33 3.01
B -0.14 1.96 0.44
O -0.14 2.09 -0.89
O -0.47 3.04 1.21
H 1.08 0.08 0.61
H -0.60 -0.11 0.88
H 1.39 -0.22 3.97
H 0.01 1.21 -1.36
H -0.47 2.78 2.14
C -0.29 -2.40 -2.70
C -0.46 -1.18 -1.79
O 0.27 -0.19 -2.07
O -1.30 -1.27 -0.87
H -1.02 -2.33 -3.51
H -0.49 -3.32 -2.15
H 0.70 -2.43 -3.14

Saddle point (Å), 52 kJ/mol above the start
C 0.56 0.72 0.97
C 0.40 0.52 2.37
O -0.38 1.11 3.13
O 1.18 -0.46 2.92
B 0.01 2.03 0.34
O 0.16 2.31 -0.99
O -0.70 2.94 1.09
H 1.48 0.30 0.58
H -0.25 -0.26 0.24
H 0.91 -0.47 3.84
H 0.47 1.51 -1.45
H -0.76 2.58 1.98
C -0.58 -2.39 -2.38
C -0.20 -1.16 -1.59
O 0.54 -0.31 -2.09
O -0.73 -1.10 -0.41
H -1.48 -2.17 -2.95
H -0.80 -3.23 -1.71
H 0.22 -2.64 -3.07

Product (Å), +46 kJ/mol from the start
C 0.69 0.79 1.06
C 0.48 0.61 2.44
O -0.37 1.18 3.17
O 1.30 -0.31 3.07
B -0.01 1.95 0.35
O 0.16 2.21 -1.00
O -0.88 2.78 1.01
H 1.57 0.30 0.67
H -0.20 -0.46 0.17
H 0.98 -0.29 3.98
H 0.64 1.48 -1.41
H -0.91 2.45 1.93
C -0.74 -2.30 -2.48
C -0.11 -1.23 -1.62
O 0.77 -0.50 -2.03
O -0.63 -1.20 -0.41
H -1.69 -1.92 -2.85
H -0.94 -3.20 -1.89
H -0.09 -2.52 -3.32

Changing bonds at start, saddle and product (Å; atoms numbered as listed): C1-H9 1.10, 1.47, 1.77; H9-O16 2.21, 1.17, 1.03